Computed barriers for different R in [R]CF with formonitrile oxide (addition) (gas phase, electronic energies; relative to separate molecules; closed-shell steps only; lowest routes found; from a machine-learned potential)

R = trimethylsilyl: C#[N+][O-].C[Si](C)(C)CF → C[Si](C)(C)C(F)/C=N\O

barrier, reaction energy (kcal/mol)
trimethylsilyl: 43 ± 1, -36 ± 1
H: 52 ± 1, -34 ± 1
2-oxopropyl: 52 ± 1, -34 ± 1
trifluoromethyl: 52 ± 1, -31 ± 1
aminomethyl: 53 ± 1, -34 ± 1
difluoromethyl: 53 ± 1, -32 ± 1
methylthio: 55 ± 2, -33 ± 1